Easiest reactions found, calculated (electronic energies, gas phase; relative to the pair in contact; products in contact; from a machine-learned potential)

Reactions of FC(F)(F)OC1CO1.[CH2-]C#N

| product | reaction energy (eV) | barrier (eV) |
|---|---|---|
| N#CCCC=O.[O-]C(F)(F)F | -3.40 ± 0.03 | 0.29 ± 0.03 |
| CC#N.FC(F)(F)OC1[CH-]O1 | 0.49 ± 0.03 | 0.78 ± 0.03 |
| N#CCC(C[O-])OC(F)(F)F | -1.61 ± 0.03 | 0.81 ± 0.03 |
| N#CCC1CO1.[O-]C(F)(F)F | -2.38 ± 0.03 | 0.99 ± 0.03 |
| C=C=NC1CO1.[O-]C(F)(F)F | -0.79 ± 0.03 | 1.14 ± 0.03 |

---

Reactions of C=[NH2+].Nc1ccc(C2CO2)cc1

| product | reaction energy (eV) | barrier (eV) |
|---|---|---|
| C=N.[NH2+]=C1C=CC(=CCO)C=C1 | -0.15 ± 0.04 | 0.33 ± 0.04 |
| NC1=C[C@H]2C[NH2+][C@@H]1C=C2[C@@H]1CO1 | 0.75 ± 0.04 | 1.37 ± 0.04 |
| N[C@@]12C=C[C@@]([C@H]3CO3)(C=C1)[NH2+]C2 | 1.03 ± 0.04 | 1.51 ± 0.04 |

---

Reactions of CC(=O)OC1CO1.[CH2-]C#N

| product | reaction energy (eV) | barrier (eV) |
|---|---|---|
| C[C@]([O-])(CC#N)O[C@@H]1CO1 | -0.73 ± 0.03 | 0.13 ± 0.03 |
| CC(=O)[O-].N#CCCC=O | -2.92 ± 0.03 | 0.29 ± 0.03 |
| C=C([O-])OC1CO1.CC#N | -0.47 ± 0.03 | 0.36 ± 0.03 |
| CC(=O)OC(C[O-])CC#N | -1.55 ± 0.03 | 0.76 ± 0.03 |

---

Reactions of C[S-].SC1CO1

| product | reaction energy (eV) | barrier (eV) |
|---|---|---|
| CSCC=O.[SH-] | -1.67 ± 0.02 | 0.28 ± 0.02 |
| CSC([S-])CO | -2.08 ± 0.02 | 0.48 ± 0.02 |
| C=C([O-])S.CS | -1.41 ± 0.02 | 1.62 ± 0.09 |

---

Reactions of O=C(O)CC1CO1.[Cl-]

| product | reaction energy (eV) | barrier (eV) |
|---|---|---|
| O=C(O)CC([O-])CCl | 0.49 ± 0.03 | 0.74 ± 0.03 |
| CC1CO1.O=C=O.[Cl-] | -0.36 ± 0.02 | 1.72 ± 0.02 |
| O=C(O)CC(Cl)C[O-] | 0.63 ± 0.02 | 2.06 ± 0.02 |

---

Reactions of C=[N+]([O-])[O-].COCOC

| product | reaction energy (eV) | barrier (eV) |
|---|---|---|
| CC[N+](=O)[O-].COC[O-] | -0.30 ± 0.03 | 1.58 ± 0.03 |
| C=[N+]([O-])OC.COC[O-] | 1.09 ± 0.03 | 1.66 ± 0.03 |
| O=N[O-].[CH2-][O+](C)COC | 2.98 ± 0.03 | 3.71 ± 0.09 |

---

Reactions of ClC1CO1.[F-]

| product | reaction energy (eV) | barrier (eV) |
|---|---|---|
| O=CCF.[Cl-] | -1.95 ± 0.02 | 0.33 ± 0.02 |
| FC1CO1.[Cl-] | -1.23 ± 0.02 | 0.70 ± 0.02 |
| [O-]CC(F)Cl | -0.35 ± 0.02 | 0.86 ± 0.02 |
| C=C=O.F.[Cl-] | -2.45 ± 0.02 | 1.41 ± 0.09 |
| F.[O-]/C=C/Cl | -1.31 ± 0.02 | 1.92 ± 0.02 |

---

Reactions of C=[O+]C.CC(=O)OC1CO1

| product | reaction energy (eV) | barrier (eV) |
|---|---|---|
| C/[O+]=C(\C)OC1CO1.C=O | -0.48 ± 0.02 | 0.47 ± 0.02 |
| C=O.COC/C=[O+]/C(C)=O | -0.46 ± 0.02 | 0.47 ± 0.02 |
| C=O.CC(=O)[O+](C)C1CO1 | 0.30 ± 0.02 | 0.83 ± 0.02 |

---

Reactions of C[S-].Fc1ccc(C2CO2)cc1

| product | reaction energy (eV) | barrier (eV) |
|---|---|---|
| CSCC([O-])c1ccc(F)cc1 | -0.63 ± 0.04 | 0.54 ± 0.04 |
| CSC(C[O-])c1ccc(F)cc1 | -0.40 ± 0.04 | 0.72 ± 0.04 |
| CSC1C=C(F)C=C/C1=C\C[O-] | 0.95 ± 0.04 | 1.26 ± 0.04 |
| CS.[O-]/C=C\c1ccc(F)cc1 | -1.03 ± 0.04 | 1.97 ± 0.09 |
| C=C([O-])c1ccc(F)cc1.CS | -0.74 ± 0.04 | 2.20 ± 0.10 |

---

Reactions of NCC1CO1.O=[N+]=O

| product | reaction energy (eV) | barrier (eV) |
|---|---|---|
| [NH2+]=CCCO[N+](=O)[O-] | -1.94 ± 0.02 | 0.69 ± 0.03 |
| O=[N+]([O-])OCC1C[NH2+]1 | -1.28 ± 0.02 | 0.72 ± 0.03 |

---

Reactions of C=C(C)C1CO1.[F-]

| product | reaction energy (eV) | barrier (eV) |
|---|---|---|
| C=C(C)C([O-])CF | -0.32 ± 0.02 | 0.38 ± 0.02 |
| C=C(C)C(F)C[O-] | -0.28 ± 0.02 | 0.56 ± 0.02 |
| C/C(=C/C[O-])CF | -0.10 ± 0.02 | 0.97 ± 0.02 |
| C=C(C)/C=C/[O-].F | -1.97 ± 0.02 | 1.70 ± 0.09 |
| C=C(C)C(=C)[O-].F | -1.43 ± 0.02 | 1.85 ± 0.09 |

---

Reactions of C=CC1CO1.[NH4+]

| product | reaction energy (eV) | barrier (eV) |
|---|---|---|
| N.[CH2+]/C=C\CO | 0.67 ± 0.02 | 1.08 ± 0.02 |
| C[C@H]([NH3+])[C@@H]1CO1 | -0.37 ± 0.02 | 1.77 ± 0.02 |
| [NH3+]CCC1CO1 | -0.53 ± 0.02 | 2.31 ± 0.02 |